[R]c1c[nH]c(=O)nc1N ([1,3] hydrogen shift): calculated barriers against R (gas phase, electronic energies; lowest routes found; machine-learned potential)

R = cyano: N#Cc1c[nH]c(=O)nc1N → N#Cc1cnc(O)nc1N

barrier, kJ/mol
Nc1nc(=O)[nH]cc1CO → Nc1nc(O)ncc1CO: 154 ± 3
Nc1nc(=O)[nH]cc1B(O)O → Nc1nc(O)ncc1B(O)O: 153 ± 3
Nc1nc(=O)[nH]cc1[SiH3] → Nc1nc(O)ncc1[SiH3]: 155 ± 3
Nc1nc(=O)[nH]cc1CCl → Nc1nc(O)ncc1CCl: 154 ± 3
CC(C)(C)c1c[nH]c(=O)nc1N → CC(C)(C)c1cnc(O)nc1N: 156 ± 4
Nc1nc(=O)[nH]cc1CF → Nc1nc(O)ncc1CF: 154 ± 3
Nc1nc(=O)[nH]cc1S → Nc1nc(O)ncc1S: 153 ± 3
Nc1nc(=O)[nH]cc1OC(F)(F)F → Nc1nc(O)ncc1OC(F)(F)F: 161 ± 4
Nc1nc(=O)[nH]cc1O → Nc1nc(O)ncc1O: 155 ± 3
Nc1cc[nH]c(=O)n1 → Nc1ccnc(O)n1: 155 ± 2
CS(=O)c1c[nH]c(=O)nc1N → CS(=O)c1cnc(O)nc1N: 153 ± 3
COCc1c[nH]c(=O)nc1N → COCc1cnc(O)nc1N: 154 ± 3
Nc1nc(=O)[nH]cc1CC(=O)O → Nc1nc(O)ncc1CC(=O)O: 153 ± 4
Nc1nc(=O)[nH]cc1-c1ccc(Cl)cc1 → Nc1nc(O)ncc1-c1ccc(Cl)cc1: 154 ± 4
Nc1nc(=O)[nH]cc1C=O → Nc1nc(O)ncc1C=O: 149 ± 3
Cc1c[nH]c(=O)nc1N → Cc1cnc(O)nc1N: 155 ± 3
Nc1nc(=O)[nH]cc1C1CC1 → Nc1nc(O)ncc1C1CC1: 155 ± 3
N#Cc1c[nH]c(=O)nc1N → N#Cc1cnc(O)nc1N: 152 ± 3
C=CCc1c[nH]c(=O)nc1N → C=CCc1cnc(O)nc1N: 161 ± 3
CC#Cc1c[nH]c(=O)nc1N → CC#Cc1cnc(O)nc1N: 153 ± 3
CSc1c[nH]c(=O)nc1N → CSc1cnc(O)nc1N: 154 ± 3
Nc1nc(=O)[nH]cc1-c1cccs1 → Nc1nc(O)ncc1-c1cccs1: 154 ± 4
Nc1nc(=O)[nH]cc1C(F)(F)F → Nc1nc(O)ncc1C(F)(F)F: 154 ± 4
CC(=O)Nc1c[nH]c(=O)nc1N → CC(=O)Nc1cnc(O)nc1N: 152 ± 4
Nc1nc(=O)[nH]cc1Br → Nc1nc(O)ncc1Br: 153 ± 3
N#CCc1c[nH]c(=O)nc1N → N#CCc1cnc(O)nc1N: 154 ± 3
Nc1nc(=O)[nH]cc1F → Nc1nc(O)ncc1F: 154 ± 3
COc1c[nH]c(=O)nc1N → COc1cnc(O)nc1N: 155 ± 3
Nc1nc(=O)[nH]cc1Oc1ccccc1 → Nc1nc(O)ncc1Oc1ccccc1: 160 ± 4
CN(C)c1c[nH]c(=O)nc1N → CN(C)c1cnc(O)nc1N: 155 ± 3
CC(=O)Cc1c[nH]c(=O)nc1N → CC(=O)Cc1cnc(O)nc1N: 152 ± 4
N#Cc1ccc(-c2c[nH]c(=O)nc2N)cc1 → N#Cc1ccc(-c2cnc(O)nc2N)cc1: 154 ± 5
CC(=O)c1c[nH]c(=O)nc1N → CC(=O)c1cnc(O)nc1N: 149 ± 3
Nc1c[nH]c(=O)nc1N → Nc1cnc(O)nc1N: 154 ± 3
CP(C)c1c[nH]c(=O)nc1N → CP(C)c1cnc(O)nc1N: 152 ± 3
Nc1nc(=O)[nH]cc1Cl → Nc1nc(O)ncc1Cl: 153 ± 3